Computed reactions and their energies (electronic energies, gas phase; reactants and products apart; ±0.03 eV)

C=C(C)C(Br)/N=C(\S)SS

| product | reaction energy (eV) |
|---|---|
| C=C(C)C(Br)/[NH+]=C(\S)S[S-] | -0.12 |
| Br.C=C(C)/C=N/C(=S)SS | 0.35 |
| CC1(C)C(Br)N1C(=S)SS | 0.15 |
| C=CC.S=C(/N=C/Br)SS | 1.00 |


C=CO/C(O)=C(\N=C)SCC

| product | reaction energy (eV) |
|---|---|
| C=NC(=C=O)SCC.CC=O | 0.04 |
| C=C.C=COC(O)C(=S)N=C | 0.84 |
| C=CO.C=NC(=C=O)SCC | 0.44 |
| C#C.C=NC(SCC)C(=O)O | 0.46 |


CCNPCBr.O=C/C=C/CS

| product | reaction energy (eV) |
|---|---|
| CCNP(CBr)C(/C=C\O)CS | -0.96 |
| CCN(PCBr)C(C=O)CCS | -0.59 |
| CCNP(CBr)C(C=O)CCS | -1.13 |